Loss of methylamine, calculated barrier and reaction energy (gas phase, electronic energies; products apart; closed-shell steps only)

barrier, reaction energy in kcal/mol
CC(C)(C)CNCCN → C=NCC(C)(C)C.CN: 103.3 ± 0.6, +20.8 ± 0.6
CNC(C)(N)C(N)N → CC(=N)C(N)N.CN: 53.1 ± 0.6, +16.2 ± 0.6
CNC(O)(O)OCC#N → CN.N#CCOC(=O)O: 35.7 ± 0.6, -0.8 ± 0.6
CNC(C)(N)C(N)N → C=C(N)C(N)N.CN: 67.2 ± 0.6, +19.4 ± 0.6
C=C(CC)OC(C)CN → C=COC(=C)CC.CN: 84.9 ± 2.1, +26.5 ± 0.6
CCSSC(O)(CC)NC → CCSSC(=O)CC.CN: 36.5 ± 0.7, +6.0 ± 0.7
C#C[C@@H](OC)[C@H](O)NC → C#CC(C=O)OC.CN: 41.9 ± 0.6, +19.2 ± 0.6